Easiest reactions found, calculated (electronic energies, gas phase; relative to separate molecules; closed-shell steps only; machine-learned potential, ±0.8 kcal/mol)

{
 "reactant": "C=C(S)C(C)F.NOC(O)S",
 "reactions_kcal_mol": [
  {
   "product": "C[C@@H](F)[C@](C)(S)S[C@@H](O)ON",
   "barrier": 42.9,
   "reaction_energy": -19.8,
   "type": "addition"
  },
  {
   "product": "C[C@@H](F)[C@@H](S)CNO[C@H](O)S",
   "barrier": 81.7,
   "reaction_energy": -19.4,
   "type": "addition"
  }
 ]
}